Lowest calculated barriers found (gas phase, electronic energies; relative to separate molecules; products apart, ions in contact)

C=NCCOC1CN1
  C=NCCO/C=[NH+]/[CH2-]   ΔE 109 ± 2 kJ/mol; activation energy 183 ± 2 kJ/mol  (ring opening)
  C1=NC1.C=NCCO   ΔE 106 ± 2 kJ/mol; activation energy 270 ± 2 kJ/mol
  C=NCCOCC=N   ΔE -50 ± 2 kJ/mol; activation energy 274 ± 9 kJ/mol
  C=CN=C.OC1CN1   ΔE 54 ± 2 kJ/mol; activation energy 290 ± 2 kJ/mol
  [CH2-][NH+]1CCOC12CN2   ΔE 208 ± 2 kJ/mol; activation energy 297 ± 9 kJ/mol
  C=COC1CN1.C=N   ΔE 84 ± 2 kJ/mol; activation energy 310 ± 3 kJ/mol
  C=NCCOCN=C   ΔE -35 ± 2 kJ/mol; activation energy 316 ± 2 kJ/mol


B[C@](C)(O)[C@H]1CN1C
  CC(=O)[BH2-]C1C[NH+]1C   ΔE -58 ± 2 kJ/mol; activation energy 50 ± 2 kJ/mol
  [BH3-]CC(=[OH+])C1CN1C   ΔE 46 ± 2 kJ/mol; activation energy 99 ± 2 kJ/mol
  BC(=C)C1CN1C.O   ΔE 46 ± 2 kJ/mol; activation energy 272 ± 2 kJ/mol  (loss of water)


N=C[C@H]1C[C@@H]1F
  FC1CC=CN1   ΔE -99 ± 2 kJ/mol; activation energy 214 ± 2 kJ/mol  ([1,3] shift of a group)
  FC1C=CNC1   ΔE -74 ± 2 kJ/mol; activation energy 257 ± 9 kJ/mol  ([1,3] shift of a group)
  C=CC(F)C=N   ΔE -21 ± 2 kJ/mol; activation energy 281 ± 9 kJ/mol
  C=C(F)/C=C\N   ΔE -54 ± 2 kJ/mol; activation energy 295 ± 9 kJ/mol
  F.N=CC1=CC1   ΔE 147 ± 2 kJ/mol; activation energy 333 ± 2 kJ/mol  (loss of hydrogen fluoride)
  F.N=CC1C=C1   ΔE 151 ± 2 kJ/mol; activation energy 342 ± 2 kJ/mol  (loss of hydrogen fluoride)


CC/C(=N\[SiH3])OCC#COC
  C=C=C(OC)N([SiH3])C(=O)CC   ΔE -121 ± 3 kJ/mol; activation energy 107 ± 3 kJ/mol  ([3,3] sigmatropic shift)


C=C(C#N)CP.O=C1NC12CC2
  C=C(CP)C(=N)OC1=NC12CC2   ΔE 18 ± 4 kJ/mol; activation energy 135 ± 4 kJ/mol  (addition)
  N#CC1(CP)CNC(=O)C12CC2   ΔE -328 ± 4 kJ/mol; activation energy 182 ± 9 kJ/mol


C=CN1/C(=C/CC)C1(C)N
  C=C(N)C(=C\CC)/N=C\C   ΔE -98 ± 3 kJ/mol; activation energy 88 ± 3 kJ/mol
  C/C=N/C(=C/CC)C(C)=N   ΔE -120 ± 3 kJ/mol; activation energy 120 ± 3 kJ/mol
  C=CN/C(=C/CC)C(C)=N   ΔE -101 ± 3 kJ/mol; activation energy 207 ± 3 kJ/mol
  C#C.CCCC1=NC1(C)N   ΔE 130 ± 3 kJ/mol; activation energy 286 ± 3 kJ/mol  (loss of acetylene)


CC(=O)O/C(C)=[NH+]\S
  C/C(O)=[NH+]/S.C=C=O   ΔE 76 ± 2 kJ/mol; activation energy 93 ± 2 kJ/mol  (loss of ketene)
  CC(=O)[NH+](S)C(C)=O   ΔE 86 ± 2 kJ/mol; activation energy 132 ± 2 kJ/mol  ([1,3] shift of a group)
  CC(=[OH+])O/C(C)=N\S   ΔE 80 ± 2 kJ/mol; activation energy 214 ± 2 kJ/mol  ([1,5] hydrogen shift)


CN[C@H](C)C(=C=C=N)[C@H](O)F
  CN[C@H](C)[C@](F)(C=O)C=C=N   ΔE -46 ± 3 kJ/mol; activation energy 153 ± 3 kJ/mol
  CNC(C)C(=C=C=N)C=O.F   ΔE 45 ± 3 kJ/mol; activation energy 201 ± 3 kJ/mol  (loss of hydrogen fluoride)
  C=CNC.N=CC#CC(O)F   ΔE 101 ± 3 kJ/mol; activation energy 264 ± 3 kJ/mol
  C=CC(=C=C=N)C(O)F.CN   ΔE 89 ± 3 kJ/mol; activation energy 327 ± 3 kJ/mol  (loss of methylamine)


BrC1=CCSS1.CC1CPC1=S
  C[C@H]1CP=C1S[C@@H]1CSS[C@H]1Br   ΔE -119 ± 4 kJ/mol; activation energy 68 ± 4 kJ/mol  (addition)


C/N=C(\F)CF.FC1(Cl)C=C1
  C=N[C@](F)(CF)[C@@H]1C[C@@]1(F)Cl   ΔE -160 ± 3 kJ/mol; activation energy 127 ± 3 kJ/mol  (addition)


BC(C=O)CC.N=NC1C=CC1
  CC[C@H](B[C@@H]1C[C@@H](N=N)C1)C=O   ΔE -152 ± 4 kJ/mol; activation energy -16 ± 4 kJ/mol  (addition)


NC1=CCN1.S=C1CC=NO1
  NC1=[NH+]C[C@H]1[C@]1([S-])CC=NO1   ΔE -64 ± 3 kJ/mol; activation energy -3 ± 3 kJ/mol  (addition)
  NC1=[NH+]CC1.[S-]c1ccno1   ΔE -144 ± 3 kJ/mol; activation energy 24 ± 3 kJ/mol  (hydrogen transfer between molecules)
  N=C1NC[C@H]1[C@H]1CC(=S)ON1   ΔE -121 ± 3 kJ/mol; activation energy 89 ± 3 kJ/mol  (addition)
  N=C1NC[C@H]1S[C@H]1CC=NO1   ΔE -109 ± 3 kJ/mol; activation energy 101 ± 3 kJ/mol  (addition)
  NC1=NCC1N1CCC(=S)O1   ΔE -103 ± 3 kJ/mol; activation energy 130 ± 3 kJ/mol  (addition)
  N[C@]1([C@]2(S)CC=NO2)C=CN1   ΔE -44 ± 3 kJ/mol; activation energy 173 ± 3 kJ/mol  (addition)